[R]CS with acetate (hydrogen transfer between molecules): calculated barriers against R (gas phase, no zero-point energy; relative to the pair in contact; products in contact; lowest routes found; ±0.6 kcal/mol)

R = propynyl: CC#CCS.CC(=O)[O-] → CC#CC[S-].CC(=O)O

| R | barrier (kcal/mol) | reaction energy (kcal/mol) |
|---|---|---|
| oxiranyl | 1.1 | -4.4 |
| 4-cyanophenyl | 1.3 | -1.6 |
| methylthio | 1.3 | -0.5 |
| acetyl | 1.4 | -0.4 |
| difluoromethyl | 1.4 | -0.7 |
| methoxymethyl | 1.4 | -0.7 |
| methoxycarbonyl | 1.4 | -2.5 |
| 4-methoxyphenyl | 1.5 | -0.1 |
| trimethylsilyl | 1.8 | 0.0 |
| aminomethyl | 2.3 | 0.1 |
| amino | 3.0 | 2.3 |
| propynyl | 3.5 | 0.5 |
| 4-chlorophenyl | 4.0 | 1.3 |
| propargyl | 4.9 | 3.0 |
| hydroxy | 9.5 | 5.3 |
| acetamido | 10.3 | 8.0 |